Computed activation energies (electronic energies, gas phase; closed-shell steps only)

Reactant: S=C=NNC1=C(CS)P1
Product: C=C1P=C1NN=C=S.S
Barrier: 46.9 ± 0.6 kcal/mol

Reactant: S=C=NNC1=C(CS)P1
Product: PC(=C=NN=C=S)CS
Barrier: 60.5 ± 0.6 kcal/mol


Reactant: [O-]OCO
Product: [O-]COO
Barrier: 1.6 ± 0.2 kcal/mol

Reactant: [O-]OCO
Product: C1OO1.[OH-]
Barrier: 59.9 ± 0.2 kcal/mol

Reactant: [O-]OCO
Product: [O-]C(O)O
Barrier: 68.2 ± 2.0 kcal/mol


Reactant: C[C@H]1COB[C@@H]1NC(=O)O
Product: C[C@H]1COB[C@@H]1N=C(O)O
Barrier: 54.7 ± 0.7 kcal/mol

Reactant: C[C@H]1COB[C@@H]1NC(=O)O
Product: C[C@H]1COB[C@@H]1N=C=O.O
Barrier: 58.6 ± 0.7 kcal/mol

Reactant: C[C@H]1COB[C@@H]1NC(=O)O
Product: C[C@H]1COB2O[C@@H](O)N[C@@H]21
Barrier: 60.4 ± 0.7 kcal/mol

Reactant: C[C@H]1COB[C@@H]1NC(=O)O
Product: C[C@H]1C=[O+][BH2-][C@@H]1NC(=O)O
Barrier: 62.1 ± 0.7 kcal/mol

Reactant: C[C@H]1COB[C@@H]1NC(=O)O
Product: C/C=C/OBCNC(=O)O
Barrier: 75.3 ± 0.7 kcal/mol

Reactant: C[C@H]1COB[C@@H]1NC(=O)O
Product: C=C(C)C(BO)NC(=O)O
Barrier: 77.4 ± 0.7 kcal/mol